Calculated barriers (gas phase, no zero-point energy; relative to separate molecules; closed-shell steps only)

**CCC1C(=O)C1=O**

| product | barrier (kJ/mol) |
|---|---|
| CCC=C=O.[C-]#[O+] | 11 ± 1 |
| CCC(=C=O)C=O | 189 ± 2 |

**C=C/C=C(/C)P(C)C**

| product | barrier (kJ/mol) |
|---|---|
| C=P(C)=C(C)/C=C\C | 233 ± 3 |
| C=CC1P(C)C1(C)C | 298 ± 9 |
| C=C(/C=C\C)P(C)C | 298 ± 2 |
| C=C/C=C/C.C=PC | 334 ± 9 |
| CC1C=CCCP1C | 347 ± 9 |
| C.C=C=C/C(C)=P\C | 357 ± 2 |
| C=C(/C=C/C)P(C)C | 357 ± 2 |
| CC1=CCCCP1C | 378 ± 3 |

**CN1CCSCO1**

| product | barrier (kJ/mol) |
|---|---|
| C=NCCSCO | 240 ± 2 |
| CNCCSC=O | 245 ± 9 |
| C=O.CN1CCS1 | 259 ± 9 |
| C/N=C/CSCO | 271 ± 2 |
| C=CSCONC | 292 ± 2 |
| CNC1CSCO1 | 337 ± 2 |
| C=CN(C)OCS | 338 ± 9 |

**N#CC1(F)NO1.NC1=C=CN=C1**

| product | barrier (kJ/mol) |
|---|---|
| NC1=CN=C[C@@]12N=C2[C@@]1(F)NO1 | 27 ± 9 |